Ring opening, calculated barrier and reaction energy (gas phase, electronic energies)

(barrier, reaction energy; kJ/mol)
- C=C1OC2=C1CC=C2 → C=C=C1CC=CC1=O: 79 ± 1, -164 ± 1
- O=C=C1[C@H]2C=N[C@@H]12 → O=C=C1C=CN=C1: 92 ± 10, -298 ± 2
- C=C=C1OC=C1S → C=C=C=C(S)C=O: 92 ± 2, -103 ± 2
- NC1=C(C=O)C(N)C1 → C=C(N)/C(C=O)=C/N: 104 ± 2, -51 ± 2
- C[C@@]1(N)PO[C@H]1N → CC(N)(C=[NH2+])P[O-]: 108 ± 2, 13 ± 2
- S=CCC1NNSS1 → S=CC/C=[NH+]\NS[S-]: 149 ± 2, 120 ± 2